Computed reactant, transition state and product (gas phase, no zero-point energy; from a machine-learned potential, ±1.2 kcal/mol)

CCC=C=N → N=CC1CC1

Reactant (Å):
C -1.08 -0.46 0.79
C 0.38 -0.11 1.06
C 1.14 0.27 -0.19
C 0.60 0.31 -1.39
N 0.13 0.22 -2.52
H -1.58 -0.75 1.71
H -1.15 -1.28 0.08
H -1.61 0.39 0.37
H 0.88 -0.95 1.53
H 0.43 0.72 1.77
H 2.18 0.54 -0.11
H -0.31 1.07 -2.86

Transition state (Å), 63.9 kcal/mol above it:
C -0.94 -0.62 0.89
C 0.46 -0.21 1.17
C 1.05 0.17 -0.15
C 0.09 0.44 -1.10
N 0.11 0.57 -2.38
H -1.78 -0.21 1.44
H -1.10 -1.56 0.38
H -0.93 0.43 -0.47
H 1.01 -1.07 1.57
H 0.54 0.58 1.92
H 2.11 0.25 -0.34
H -0.60 1.21 -2.71

Product (Å), at -0.5 kcal/mol:
C -0.49 -1.12 0.70
C 0.54 -0.21 1.29
C 0.40 -0.30 -0.21
C -0.20 0.84 -0.91
N 0.14 1.16 -2.10
H -1.53 -0.83 0.77
H -0.31 -2.18 0.72
H -0.96 1.40 -0.35
H 1.42 -0.64 1.73
H 0.19 0.70 1.76
H 1.17 -0.81 -0.76
H -0.38 1.97 -2.42

Bond lengths, start to saddle to product (Å; atoms in order): C1-H8 1.09, 1.72, 2.76; C1-C3 2.53, 2.37, 1.51; C4-H8 2.82, 1.19, 1.10